Computed reactions and their energies (gas phase, no zero-point energy; reactants and products apart; closed-shell steps only)

reactant: C[P:3](C)(C)=[CH2:2].N#CC[OH:1]
product: C[P:3](C)(C)([O:1]CC#N)[CH3:2]
bonds: broken O1–H4; formed O1–P3, H4–C2
reaction energy: -1.02 ± 0.03 eV

reactant: C[P:4](C)(C)=[CH2:3].N#C[CH2:1][OH:2]
product: C[P:4](C)(C)([OH:2])[CH2:3][CH2:1]C#N
bonds: broken C1–O2; formed C1–C3, O2–P4
reaction energy: -1.51 ± 0.03 eV

reactant: C[P:4](C)(C)=[CH2:3].O[CH2:1]C#[N:2]
product: C[PH:4](C)(C)[CH2:3][N:2]=C=[CH:1]O
bonds: broken C1–H5; formed N2–C3, H5–P4
reaction energy: 1.67 ± 0.03 eV

reactant: C[P:3](C)(C)=[CH2:2].N#C[CH2:1]O
product: C[PH:3](C)(C)[CH2:2][CH:1](O)C#N
bonds: broken C1–H4; formed C1–C2, H4–P3
reaction energy: 0.12 ± 0.03 eV

* * *

reactant: S=NCC[NH2:1].S=[C:3](C1C=C1)[OH:2]
product: S=NCC[NH:1][C:3](=S)C1C=C1.[OH2:2]
bonds: broken N1–H4, O2–C3; formed N1–C3, H4–O2
reaction energy: -0.50 ± 0.09 eV

* * *

reactant: CS(=O)(=O)C[C:1]#[N:2].[N+](=[CH2:3])=[N-:4]
product: CS(=O)(=O)C[C:1]1=[N:2][CH2:3]N=[N:4]1
bonds: formed C1–N4, N2–C3
reaction energy: -1.23 ± 0.03 eV

reactant: C=[N+]=[N-:2].CS(=O)(=O)C[C:1]#N
product: C=[N+]=[N:2][C:1](=[N-])CS(C)(=O)=O
bonds: formed C1–N2
reaction energy: 1.52 ± 0.03 eV

reactant: C[S:1](=O)(CC#N)=[O:2].[N+](=[CH2:3])=[N-:4]
product: C[S:1]1(=O)(CC#N)[O:2][CH2:3]N=[N:4]1
bonds: formed S1–N4, O2–C3
reaction energy: 1.11 ± 0.03 eV

reactant: C=[N+]=[N-:3].C[S:2](=O)(=O)[CH2:1]C#N
product: C=N[N:3]([CH2:1]C#N)[S:2](C)(=O)=O
bonds: broken C1–S2; formed C1–N3, S2–N3
reaction energy: -0.68 ± 0.03 eV

reactant: C[S:1](=O)(CC#N)=[O:2].[N+](=[CH2:3])=[N-:4]
product: C[S:1]([O-])(CC#N)([OH:2])=[N:4][N+]#[CH:3]
bonds: broken C3–H5; formed S1–N4, O2–H5
reaction energy: 2.93 ± 0.03 eV

* * *

reactant: CC(C#CON)[P:1]([NH2:2])[OH:3]
product: CC(C#CON)[P:1]=[NH:2].[OH2:3]
bonds: broken P1–O3, N2–H4; formed O3–H4
reaction energy: 1.83 ± 0.03 eV